Calculated start, saddle point and product (electronic energies, gas phase; ±4 kJ/mol)

C=CCC(=O)C(=O)c1ccc(N)cc1 → C=CCC(=O)C(=O)C1=CCC(=N)C=C1 (hydrogen shift)

25
reactant, positions in Å
O -0.0 2.2 -1.5
C 0.3 2.1 -0.4
C 1.1 0.9 0.2
O 1.9 1.1 1.0
C 0.1 3.2 0.6
C -0.6 2.7 1.9
C -1.9 3.0 2.2
C 0.7 -0.5 -0.3
C -0.4 -0.7 -1.1
C -0.7 -2.0 -1.5
C 0.1 -3.1 -1.1
N -0.2 -4.4 -1.5
C 1.3 -2.8 -0.3
C 1.5 -1.5 0.1
H -0.5 4.0 0.1
H 1.0 3.6 0.9
H -0.1 2.1 2.5
H -2.4 2.7 3.1
H -2.5 3.7 1.5
H -1.0 0.1 -1.5
H -1.6 -2.2 -2.1
H -0.8 -4.5 -2.3
H 0.6 -5.0 -1.4
H 1.9 -3.6 -0.0
H 2.4 -1.3 0.7

25
transition state, 337 kJ/mol above the reactant
O -0.4 2.2 -1.4
C 0.0 2.1 -0.3
C 0.9 0.9 0.1
O 1.8 1.1 0.9
C -0.2 3.1 0.8
C -0.7 2.5 2.0
C -1.9 2.7 2.5
C 0.7 -0.4 -0.5
C -0.2 -0.7 -1.4
C -0.4 -2.1 -1.9
C 0.4 -3.1 -1.2
N -0.4 -4.2 -1.2
C 1.6 -2.8 -0.5
C 1.7 -1.5 -0.1
H -0.8 3.9 0.4
H 0.8 3.6 1.0
H -0.0 1.8 2.6
H -2.3 2.3 3.4
H -2.6 3.4 2.0
H -0.8 0.1 -1.8
H -0.4 -2.2 -3.0
H -1.2 -3.2 -1.8
H 0.0 -5.1 -1.1
H 2.3 -3.5 -0.2
H 2.5 -1.2 0.5

25
product, 121 kJ/mol relative to the reactant
O -0.3 2.2 -1.5
C 0.1 2.1 -0.4
C 1.0 0.9 0.0
O 1.9 1.1 0.8
C -0.1 3.1 0.7
C -0.8 2.5 1.9
C -2.0 2.7 2.3
C 0.8 -0.5 -0.5
C -0.3 -0.7 -1.2
C -0.6 -2.1 -1.7
C 0.3 -3.2 -1.1
N -0.1 -4.4 -1.3
C 1.5 -2.8 -0.4
C 1.7 -1.5 -0.1
H -0.7 3.9 0.3
H 0.9 3.5 1.0
H -0.1 1.8 2.5
H -2.5 2.2 3.1
H -2.7 3.3 1.7
H -1.0 0.0 -1.5
H -0.4 -2.1 -2.8
H -1.6 -2.4 -1.6
H 0.6 -5.1 -0.9
H 2.2 -3.6 -0.1
H 2.6 -1.2 0.5

Bond lengths, start to saddle to product (Å; atoms in order): N12-H22 1.00, 1.40, 2.57; C10-H22 2.59, 1.44, 1.09